Calculated reaction energies (electronic energies, gas phase; relative to separate molecules)

reactant: COC(=O)/C=C/C1CO1.c1ccncc1
product: COC(=O)[C@@H]1[C@@H]([C@H]2CO2)[C@H]2C=C[C@@H]1N=C2
reaction energy: -14 ± 4 kJ/mol

reactant: COC(=O)/C=C/C1CO1.c1ccncc1
product: COC1=C[C@@H]([C@H]2CO2)[C@H]2C=CC=N[C@H]2O1
reaction energy: +97 ± 4 kJ/mol

reactant: COC(=O)/C=C/C1CO1.c1ccncc1
product: COC(=O)/C(=C/[C@@H]1CO1)[C@@H]1C=CCN=C1
reaction energy: +44 ± 4 kJ/mol


reactant: COC(=O)/C=C\C#N.Oc1ccccc1
product: COC(=O)[C@@H](CC#N)[C@@H]1C=CC=CC1=O
reaction energy: -25 ± 4 kJ/mol

reactant: COC(=O)/C=C\C#N.Oc1ccccc1
product: COC(=O)[C@@H]1C=C=N[C@H]2C(O)=CC=C[C@@H]12
reaction energy: +204 ± 5 kJ/mol


reactant: C/C=C/C(=O)OC.C=CC=C
product: COC(=O)[C@@H]1CC=CC[C@H]1C
reaction energy: -174 ± 2 kJ/mol

reactant: C/C=C/C(=O)OC.C=CC=C
product: C=C[C@@H](C)[C@H](C=C)C(=O)OC
reaction energy: -72 ± 2 kJ/mol

reactant: C/C=C/C(=O)OC.C=CC=C
product: C/C=C/C1(OC)CC=CCO1
reaction energy: -17 ± 2 kJ/mol

reactant: C/C=C/C(=O)OC.C=CC=C
product: C/C=C\CCOC(=O)/C=C/C
reaction energy: -97 ± 2 kJ/mol